Computed reactions, easiest found (electronic energies, gas phase; reactants and products apart; closed-shell steps only; machine-learned potential)

Reactions of C/C(Cl)=C(\C)CO
  C=O.CC#CC.Cl   Ea = 255 ± 2 kJ/mol; energy change 198 ± 2 kJ/mol
  C=C(C)C(C)(O)Cl   Ea = 292 ± 2 kJ/mol; energy change -21 ± 2 kJ/mol
  C[C@H](Cl)[C@@]1(C)CO1   Ea = 305 ± 2 kJ/mol; energy change 31 ± 2 kJ/mol
  C=C(C)C(=C)Cl.O   Ea = 351 ± 2 kJ/mol; energy change 41 ± 2 kJ/mol
  C/C=C(\C)Cl.C=O   Ea = 375 ± 2 kJ/mol; energy change 82 ± 2 kJ/mol

---

Reactions of CC=C=C(C)C(C)OCO
  C/C=C/C(C)=C/C.O=CO   Ea = 175 ± 2 kJ/mol; energy change -97 ± 2 kJ/mol
  C/C=C\C(C)=C/C.O=CO   Ea = 188 ± 2 kJ/mol; energy change -86 ± 2 kJ/mol
  C=O.CC=C=C(C)C(C)O   Ea = 209 ± 2 kJ/mol; energy change 74 ± 2 kJ/mol
  C/C=C\[C@]1(C)OCO[C@@H]1C   Ea = 232 ± 2 kJ/mol; energy change -72 ± 2 kJ/mol
  C=COCO.CC#CCC   Ea = 269 ± 2 kJ/mol; energy change 108 ± 2 kJ/mol
  CCC1=C(C)C(OCO)C1   Ea = 413 ± 2 kJ/mol; energy change -24 ± 2 kJ/mol
  CC1=C[C@H](C)C[C@@H]1OCO   Ea = 458 ± 2 kJ/mol; energy change -107 ± 2 kJ/mol

---

Reactions of CC12CCC1=NCO2
  CCc1ncoc1C   Ea = 258 ± 2 kJ/mol; energy change -167 ± 2 kJ/mol
  C=C.CC1=C=NCO1   Ea = 285 ± 2 kJ/mol; energy change 278 ± 3 kJ/mol
  CC1=CC/C1=N/CO   Ea = 339 ± 2 kJ/mol; energy change 12 ± 2 kJ/mol
  C.C1=NC2=C(CC2)O1   Ea = 345 ± 2 kJ/mol; energy change 79 ± 2 kJ/mol
  CC12CC=C1NCO2   Ea = 365 ± 2 kJ/mol; energy change 59 ± 2 kJ/mol

---

Reactions of C/C(P)=C/N.NCC1=CC1=O
  C[C@](P)(C=N)[C@]1(O)C=C1CN   Ea = 103 ± 3 kJ/mol; energy change -50 ± 3 kJ/mol
  C=C(P)[C@H](N)[C@@]1(CN)CC1=O   Ea = 150 ± 3 kJ/mol; energy change -82 ± 3 kJ/mol
  CC(P)(C=N)C(=O)/C=C/CN   Ea = 155 ± 3 kJ/mol; energy change -192 ± 3 kJ/mol
  CC(=P)[C@H](N)[C@]1(O)C=C1CN   Ea = 172 ± 3 kJ/mol; energy change -30 ± 3 kJ/mol
  C/C(P)=C/NC1(CN)C=C1O   Ea = 180 ± 3 kJ/mol; energy change -1 ± 3 kJ/mol
  C=C(P)[C@H](N)[C@@]1(O)C=C1CN   Ea = 193 ± 3 kJ/mol; energy change -7 ± 3 kJ/mol

---

Reactions of C[C@]12CC[C@H](C1)[C@@H]2N=O
  C[C@@]12CC[C@@H](C=[N+]1[O-])C2   Ea = 130 ± 3 kJ/mol; energy change -109 ± 3 kJ/mol
  C[C@]12CC[C@H](C1)/C2=N/O   Ea = 261 ± 3 kJ/mol; energy change -48 ± 3 kJ/mol

---

Reactions of CON1POCC=C1C
  C=C/C(C)=[N+](/OC)P[O-]   Ea = 91 ± 3 kJ/mol; energy change 69 ± 3 kJ/mol
  C=O.CC1=NPOCC1   Ea = 145 ± 3 kJ/mol; energy change -111 ± 3 kJ/mol
  CO[PH]1=NC(C)=CCO1   Ea = 169 ± 9 kJ/mol; energy change -235 ± 3 kJ/mol